Easiest reactions found, calculated (gas phase, no zero-point energy; reactants and products apart; closed-shell steps only; from a machine-learned potential)

C=CC(=O)C(C)SC

| product | barrier (kcal/mol) | reaction energy (kcal/mol) | kind |
|---|---|---|---|
| C=C/C(O)=C/C.C=S | 44.8 ± 0.6 | +35.7 ± 0.6 |  |
| C=C/C(O)=C\C.C=S | 45.0 ± 0.6 | +37.1 ± 0.6 |  |
| C=C/C(O)=C(/C)SC | 68.6 ± 0.6 | +8.8 ± 0.6 | [1,3] hydrogen shift |
| C=CSC.CC=C=O | 71.8 ± 0.6 | +29.5 ± 0.6 |  |

C/C(C=C=C=N)=C/N

| product | barrier (kcal/mol) | reaction energy (kcal/mol) | kind |
|---|---|---|---|
| C/C(C=N)=C/C=C=N | 15.0 ± 0.6 | -11.7 ± 0.6 | [1,5] hydrogen shift |

CC1(O)CC=C(O)O1

| product | barrier (kcal/mol) | reaction energy (kcal/mol) | kind |
|---|---|---|---|
| CC(=O)CCC(=O)O | 26.3 ± 0.3 | -24.0 ± 0.3 |  |
| CC(=O)CC=C(O)O | 43.7 ± 0.3 | +0.6 ± 0.3 |  |
| CC(O)(O)CC=C=O | 50.7 ± 0.3 | +5.6 ± 0.3 |  |
| CC1(O)CCC(=O)O1 | 55.3 ± 0.3 | -25.1 ± 0.3 | [1,3] hydrogen shift |
| C=C1CC=C(O)O1.O | 70.7 ± 0.3 | +21.4 ± 0.3 | loss of water |

CB1OCC(NO)=C=C1C

| product | barrier (kcal/mol) | reaction energy (kcal/mol) | kind |
|---|---|---|---|
| CC#CC1=[NH+][B-](C)(O)OC1 | 38.5 ± 0.8 | -79.7 ± 0.7 |  |
| C/C=C1\B(C)OC\C1=N/O | 54.7 ± 0.7 | -48.8 ± 0.7 |  |

CC=C=NC=N

| product | barrier (kcal/mol) | reaction energy (kcal/mol) | kind |
|---|---|---|---|
| C#N.CCC#N | 26.9 ± 0.4 | -19.4 ± 0.4 | loss of hydrogen cyanide |
| CCC#N.[C-]#[NH+] | 48.0 ± 0.4 | -4.2 ± 0.4 |  |
| C#N.CC=C=N | 63.4 ± 0.4 | +8.0 ± 0.4 | loss of hydrogen cyanide |
| CC#CNC=N | 81.3 ± 0.4 | +5.6 ± 0.4 |  |

C#C/C=N/C#CC

| product | barrier (kcal/mol) | reaction energy (kcal/mol) | kind |
|---|---|---|---|
| C#C/C=N/[C]C=C | 69.1 ± 0.5 | +10.7 ± 0.5 | [1,2] hydrogen shift |
| C#CCN=C=C=C | 77.5 ± 0.5 | +11.1 ± 0.5 | [1,5] hydrogen shift |
| C#C/N=C/C#CC | 147.9 ± 0.6 | -1.6 ± 0.5 |  |

Cn1cccn1.N#C/C(Cl)=C\O

| product | barrier (kcal/mol) | reaction energy (kcal/mol) | kind |
|---|---|---|---|
| CN1C[C@@H]([C@](Cl)(C#N)C=O)C=N1 | 35.0 ± 0.8 | +3.3 ± 0.8 | addition |

C=NC(=S)SC#N

| product | barrier (kcal/mol) | reaction energy (kcal/mol) | kind |
|---|---|---|---|
| S=C=NCN=C=S | 18.4 ± 0.5 | -19.3 ± 0.5 | [3,3] sigmatropic shift |
| N#CSC1=NCS1 | 24.5 ± 0.5 | +3.3 ± 0.5 | ring closure (ring of 4) |